Partners for O=C1C=C(CF)C(=O)O1: lowest computed barriers found (gas phase, no zero-point energy; relative to separate molecules; from a machine-learned potential, ±4 kJ/mol)

| partner | products | barrier (kJ/mol) | reaction energy (kJ/mol) |
|---|---|---|---|
| methylborane | CBC1(CF)CC(=O)OC1=O | 6 | -139 |
| acetic acid | CC(=O)OC1(O)OC(=O)C=C1CF | 55 | -9 |
| formic acid | O=COC1(O)C=C(CF)C(=O)O1 | 69 | -4 |
| vinyl alcohol | O=CCC1(O)OC(=O)C=C1CF | 80 | -70 |
| pyridine | O=C1OC(=O)[C@]2(CF)[C@@H]3C=C[C@@H](C=N3)[C@H]12 | 108 | -29 |
| hydrazine | NNC1(O)C=C(CF)C(=O)O1 | 116 | -40 |
| aniline | N=C1C=CC=C[C@@H]1[C@]1(CF)CC(=O)OC1=O | 133 | 14 |